Reactions found by calculation (gas phase, electronic energies; products apart; closed-shell steps only)

C/C([OH:1])=[C:2](/C)CC=N → CC(=[O:1])[CH:2](C)CC=N ([1,3] hydrogen shift): broken O1–H3; formed C2–H3; ΔE -13 ± 1 kcal/mol, Ea = 62 ± 1 kcal/mol

C/C(O)=C(/C)[CH2:1]C=[NH:2] → C/C(O)=C(C)\[CH:1]=C\[NH2:2] ([1,3] hydrogen shift): broken C1–H3; formed N2–H3; ΔE -2 ± 1 kcal/mol, Ea = 64 ± 1 kcal/mol

C/[C:1](O)=[C:2](/C)[CH2:3]C=[NH:4] → C[C@@:1]1(O)[C@H:2](C)[CH:3]=C[NH:4]1 (rearrangement): broken C3–H5; formed C1–N4, C2–H5; ΔE -13 ± 1 kcal/mol, Ea = 64 ± 1 kcal/mol

C/[C:1](O)=C(\C[CH:3]=[NH:4])[CH3:2] → C[C:1]1(O)C(=[CH2:2])C[CH2:3][NH:4]1 (rearrangement): broken C2–H5; formed C1–N4, C3–H5; ΔE -8 ± 1 kcal/mol, Ea = 71 ± 2 kcal/mol

C=C(C)C([CH:2](C)[BH2:1])=[CH2:3] → C=C(C)/C(=[CH:2]/C)[CH2:3][BH2:1] ([1,3] shift of a group): broken B1–C2; formed B1–C3; ΔE -2 ± 1 kcal/mol, Ea = 3 ± 1 kcal/mol

C=C(C)[C:2](C(C)[BH2:1])=[CH2:3] → C=C(C)[C@:2]1([CH3:3])[C@@H](C)[BH:1]1 (rearrangement): broken B1–H4; formed B1–C2, C3–H4; ΔE +14 ± 1 kcal/mol, Ea = 26 ± 1 kcal/mol

C=[C:3]([CH:2](C)[BH2:1])[C:4](=C)C → C=[C:3]=[CH:2]C.C=[C:4](C)[BH2:1] (fragmentation): broken B1–C2, C3–C4; formed B1–C4; ΔE +36 ± 1 kcal/mol, Ea = 47 ± 1 kcal/mol

B[CH:1](C)C(C(C)=[CH2:3])=[CH2:2] → B[C:1]1(C)C(=C(C)[CH3:3])[CH2:2]1 (rearrangement): broken C1–H4; formed C1–C2, C3–H4; ΔE +10 ± 1 kcal/mol, Ea = 57 ± 2 kcal/mol

CC(C(C(C)[BH2:1])=[CH2:2])=[CH2:3] → CC1=C([CH3:2])C(C)[BH:1][CH2:3]1 (rearrangement): broken B1–H4; formed B1–C3, C2–H4; ΔE -26 ± 1 kcal/mol, Ea = 58 ± 1 kcal/mol

C=C[C@@:1]1([CH3:2])C[C@@H:3]1N=[CH2:4] → C=C[C:1](C/[CH:3]=N/[CH3:4])=[CH2:2] (rearrangement): broken C1–C3, C2–H5; formed C4–H5; ΔE -10 ± 1 kcal/mol, Ea = 46 ± 1 kcal/mol

C=C[C@@:1]1(C)[CH2:2][C@@H:3]1N=[CH2:4] → C=C/[C:1](C)=[CH:2]/[CH:3]=N\[CH3:4] (rearrangement): broken C1–C3, C2–H5; formed C4–H5; ΔE -11 ± 1 kcal/mol, Ea = 49 ± 2 kcal/mol

C=C[C@@:1]1(C)[CH2:2][C@@H:3]1N=C → C=C/[C:1](C)=[CH:2]/[CH2:3]N=C (rearrangement): broken C1–C3, C2–H4; formed C3–H4; ΔE -6 ± 1 kcal/mol, Ea = 56 ± 1 kcal/mol

C=N[C@@H:4]1[C@@:2](C)(C=[CH2:1])[CH2:3]1 → C=N[C:4](/[C:2](C)=C\[CH3:1])=[CH2:3] (rearrangement): broken C2–C3, C4–H5; formed C1–H5; ΔE -8 ± 1 kcal/mol, Ea = 66 ± 2 kcal/mol

NO[C@@H]1OC[C@@H]([NH2:1])[CH2:2]O1 → NO[C@@H]1OC[C@@H]([NH3+:1])[CH-:2]O1 ([1,3] hydrogen shift): broken C2–H3; formed N1–H3; ΔE +72 ± 1 kcal/mol, Ea = 75 ± 1 kcal/mol

NO[C@@H]1OC[C@@H:1]([NH2:2])[CH2:3]O1 → NOC1OC[CH:1]=[CH:3]O1.[NH3:2] (loss of ammonia): broken C1–N2, C3–H4; formed N2–H4; ΔE +13 ± 1 kcal/mol, Ea = 75 ± 1 kcal/mol